Calculated relative energies of isomers, kcal/mol (gas phase, electronic energies; best shapes found; from a machine-learned potential, ±0.6 kcal/mol)

CC1=CC=C=C(Cl)C1C  0.0
C/C=C(\Cl)C1=C(C)C=C1  15.2
C[C@H]1C(Cl)=C2C=C[C@]21C  24.8
C[C@@H]1C=C2C(Cl)=C[C@@]21C  27.9
C[C@@]12CC=C1[C@]1(Cl)C[C@H]21  37.1